Calculated reactions, lowest barriers found (gas phase, no zero-point energy; relative to the pair in contact; products in contact; machine-learned potential, ±0.7 kcal/mol)

reaction, barrier, reaction energy (kcal/mol)
CC(=O)c1ccccn1.[OH-]>>CC(=O)C1=CC=C=C[N-]1.O,2.7,-0.3
CC(=O)c1ccccn1.[OH-]>>CC(=O)C1=CC=CC(O)[N-]1,8.1,-4.8
CC(=O)c1ccccn1.[OH-]>>CC(=O)C1=C=CC=C[N-]1.O,8.5,3.1
CC(=O)c1ccccn1.[OH-]>>C/C([O-])=C1/C=CC=C=N1.O,8.6,6.8
[N-]=[N+]=[N-].c1ccncc1>>C1=C[C@H]2N=N[N-][C@H]2N=C1,42.1,32.8
[N-]=[N+]=[N-].c1ccncc1>>C1=C[C@H]2[N-]N=N[C@H]2N=C1,42.1,32.9
[N-]=[N+]=[N-].c1ccncc1>>[N-]=[N+]([NH-])c1ccncc1,55.5,44.1
[N-]=[N+]=[N-].c1ccncc1>>C1=CN=C[N-]C=C1.N#N,65.4,-8.2